Easiest reactions found, calculated (gas phase, electronic energies; reactants and products apart)

reaction, barrier, reaction energy (kcal/mol)
CN(C)OC1OO/C1=N/O >> CN(C)OC=O.O=C=NO  16 ± 2  -68 ± 1
CN(C)OC1OO/C1=N/O >> C=NC.O/N=C1/OOC1O  55 ± 1  -17 ± 1
C=C1CC1Cl.N/C(S)=N/O >> NC(=S)N(O)C[C@@H]1C[C@@H]1Cl  31 ± 1  -39 ± 1
C=C1CC1Cl.N/C(S)=N/O >> C[C@@]1([C@@](N)(S)N=O)C[C@@H]1Cl  37 ± 1  -15 ± 1
CC[C@@]12N[C@@H]1CS2 >> C=CNC(=S)CC  43 ± 2  -26 ± 1
CC[C@@]12N[C@@H]1CS2 >> CCC1=NC1CS  43 ± 1  +4 ± 1
CC[C@@]12N[C@@H]1CS2 >> CCC(=S)C1CN1  58 ± 2  -4 ± 1
CC[C@@]12N[C@@H]1CS2 >> CCC1(N)C=CS1  75 ± 1  -12 ± 1
CC[C@@]12N[C@@H]1CS2 >> C[C@]12CSC[C@H]1N2  82 ± 1  -20 ± 1
CCC(Br)=C=C1CN1 >> Br.CCC#CC1=NC1  30 ± 1  +13 ± 1
CCC(Br)=C=C1CN1 >> C=[NH+][C-]=C=C(Br)CC  40 ± 2  +21 ± 1
CCC(Br)=C=C1CN1 >> C/C=C(/Br)C#CCN  56 ± 1  -22 ± 1
CCC(Br)=C=C1CN1 >> CC/C(Br)=C1\C2CN12  65 ± 1  +2 ± 1
CCC(Br)=C=C1CN1 >> CCC1(Br)C#CCN1  66 ± 1  +29 ± 1